Calculated reaction path (gas phase, no zero-point energy; ±0.6 kcal/mol)

CCC1=CCCN1CC → C=C.CCC1=NCCC1 (loss of ethylene)

Reactant (Å):
C -0.38 0.91 2.62
C -0.21 1.47 1.21
C -0.63 0.50 0.15
C -1.59 0.66 -0.77
C -1.66 -0.55 -1.67
C -0.71 -1.54 -0.96
N -0.02 -0.77 0.10
C 1.44 -0.80 0.06
C 2.05 -0.08 -1.15
H 0.22 0.02 2.76
H -0.08 1.65 3.36
H -1.42 0.64 2.80
H 0.84 1.75 1.05
H -0.80 2.37 1.08
H -2.22 1.52 -0.85
H -1.33 -0.30 -2.69
H -2.66 -0.96 -1.75
H 0.02 -1.98 -1.64
H -1.27 -2.35 -0.50
H 1.75 -1.84 0.07
H 1.81 -0.35 0.98
H 3.14 -0.15 -1.12
H 1.71 -0.52 -2.08
H 1.77 0.97 -1.15

Transition state (Å), 54.3 kcal/mol above it:
C -0.32 0.70 2.83
C -0.18 1.27 1.43
C -0.59 0.30 0.36
C -0.98 0.69 -0.93
C -1.36 -0.56 -1.69
C -0.81 -1.65 -0.74
N -0.18 -0.96 0.41
C 1.76 -0.67 -0.34
C 1.67 0.25 -1.40
H 0.25 -0.22 2.93
H 0.03 1.41 3.58
H -1.36 0.46 3.05
H 0.87 1.54 1.24
H -0.76 2.18 1.32
H -1.43 1.66 -1.15
H -0.91 -0.60 -2.68
H -2.44 -0.64 -1.82
H -0.10 -2.31 -1.23
H -1.62 -2.27 -0.34
H 1.80 -1.73 -0.53
H 2.17 -0.36 0.61
H 2.18 1.20 -1.28
H 1.70 -0.14 -2.41
H 0.39 0.73 -1.31

Product (Å), at +9.5 kcal/mol:
C -0.08 0.58 2.73
C -0.37 1.23 1.39
C -0.80 0.27 0.32
C -1.08 0.73 -1.09
C -1.73 -0.51 -1.70
C -1.28 -1.63 -0.75
N -0.90 -0.99 0.52
C 2.39 -0.58 -0.19
C 2.68 0.13 -1.29
H 0.72 -0.16 2.63
H 0.22 1.32 3.46
H -0.95 0.05 3.10
H 0.51 1.76 1.01
H -1.15 1.99 1.49
H -1.71 1.62 -1.11
H -1.43 -0.69 -2.73
H -2.81 -0.41 -1.68
H -0.41 -2.16 -1.13
H -2.06 -2.37 -0.56
H 2.03 -1.59 -0.25
H 2.51 -0.15 0.80
H 3.03 1.15 -1.22
H 2.56 -0.29 -2.28
H -0.13 0.99 -1.57

Changing bonds at start, saddle and product (Å; atoms numbered as listed): N7–C8 1.46, 2.10, 3.40; C9–H24 1.09, 1.37, 2.95; C4–H24 3.40, 1.42, 1.09